Calculated relative energies of isomers, kJ/mol (gas phase, electronic energies; best shapes found; ±3 kJ/mol)

| isomer | energy |
|---|---|
| C/C=N/C(C)=C(\Br)C(C)C | 0 |
| C=C=C(NC(C)Br)C(C)C | 67 |
| CC1=C(C(C)C)N1C(C)Br | 180 |
| CC1=C(C(C)C)N1CCBr | 206 |

| isomer | energy |
|---|---|
| Cl/C=C1/O[C@H]2C[C@H]2O1 | 0 |
| O=C(CCl)OC1C=C1 | 6 |
| ClC[C@]12O[C@@H]3[C@H](O1)[C@@H]32 | 136 |